Loss of formaldehyde, calculated (gas phase, electronic energies; products apart; closed-shell steps only)

reaction energy in kJ/mol
CC(S)(C=S)CO → C/C(S)=C\S.C=O: 95 ± 2
C=C(F)C(CC)OCO → C=C(F)C(O)CC.C=O: 71 ± 3
C=N/C(C)=C(/C)COC → C=NC(C)C(=C)C.C=O: 47 ± 3
CC(C)C(=O)C(=O)CO → C=O.CC(C)C(O)=C=O: 191 ± 2
C=C(CC)C(F)(Cl)OC → C=O.CC/C(C)=C(\F)Cl: 84 ± 3
CCC(=N)C(=C=C=O)OC → C=O.CCC(=N)C#CC=O: 117 ± 3
COC(=C=S)C(=S)OCC=O → C=O.O=CCOC(S)=C=C=S: 92 ± 3
COCN=C=CCO → C=C=NCOC.C=O: 79 ± 2
CCN(C#N)C(CN)CO → C=O.CCN(C#N)CCN: 84 ± 3
CC(CO)(CCl)CSN → C=O.CC(CCl)CSN: 82 ± 3